Calculated barriers (electronic energies, gas phase; closed-shell steps only; machine-learned potential, ±0.09 eV)

reactant: N#C[C@@:1]12C[C@@H:2]1[CH2:3][NH:4]2
product: N#C[C:1](C[CH:2]=[CH2:3])=[NH:4]
bonds: broken C1–C2, C3–N4
barrier: 2.54 eV